Addition, calculated barrier and reaction energy (gas phase, electronic energies; relative to separate molecules; closed-shell steps only)

barrier, reaction energy in eV
CS.NC(=O)C=C=O | CSC(=O)/C=C(/N)O | 0.21 ± 0.02 | -1.18 ± 0.02
CC(=O)O.NC=C=O | CC(=O)O/C(O)=C/N | 0.26 ± 0.02 | -0.71 ± 0.03
CN(C)/C=C\C(F)(F)F.O=CO | CN(C)C(CC(F)(F)F)OC=O | 0.50 ± 0.04 | -0.80 ± 0.04
C=CC(=C)OC.O=C=CS | C=C(CCC(=O)C=S)OC | 1.17 ± 0.03 | -1.16 ± 0.03
FB(F)F.O=C=CC(=O)O | O=C=C/C(O)=[O+]/[B-](F)(F)F | 1.22 ± 0.03 | -0.64 ± 0.03
C/C=C\SP.C[C@H]1N=N[C@H]1C | CC1=NN([C@H](C)CSP)[C@H]1C | 1.39 ± 0.03 | -1.14 ± 0.03
C#CC=C=O.O | C#CC=C(O)O | 1.50 ± 0.01 | -0.79 ± 0.01
C#CC=C=O.C=CO | C#CC#COC(C)O | 1.51 ± 0.01 | 0.17 ± 0.01
C=P.N#CC=C=O | C=PO/C=C/C#N | 1.52 ± 0.02 | -1.33 ± 0.02
C=C/C=C/N(C)C.CO | C/C=C\C(OC)N(C)C | 1.58 ± 0.03 | -0.50 ± 0.03
Cc1ccc(C=C=O)cc1.[N-]=[N+]=N | CC1=CC=C(C=C=O)C(N=[N+]=[N-])C1 | 1.72 ± 0.04 | 0.55 ± 0.04
C#CC=C=O.O | C#CCC(=O)O | 1.74 ± 0.01 | -1.47 ± 0.01
BO.O=C=CC1CCC1 | BO/C(O)=C/C1CCC1 | 1.77 ± 0.03 | -0.37 ± 0.03
NCC=C=O.S | NC/C=C(\O)S | 1.79 ± 0.02 | -0.80 ± 0.02
CN(C)/C=C/[SiH3].[SiH4] | CN(C)CC([SiH3])[SiH3] | 1.91 ± 0.02 | -1.04 ± 0.02
C=CC/C=C/N(C)C.P | CC(P)C/C=C/N(C)C | 1.92 ± 0.03 | -1.12 ± 0.03
C=P.O=C=CB(O)O | OB(O)C#COCP | 1.94 ± 0.02 | 0.86 ± 0.02
CN(C)/C=C/CC(=O)O.NO | CN(C)C(CCC(=O)O)NO | 2.08 ± 0.03 | -0.84 ± 0.03
CN(C)/C=C/N.NN | CN(C)C(CN)NN | 2.23 ± 0.02 | -0.84 ± 0.02
CN.CN(C)/C=C/Cl | CNC(Cl)CN(C)C | 2.29 ± 0.02 | -0.86 ± 0.02
CN(C)/C=C/C(N)=O.CP(C)C | CN(C)C(/C=C(/N)O)CP(C)C | 2.36 ± 0.04 | 0.26 ± 0.04
CN(C)/C=C/C(F)(F)F.Cl | CN(C)CC(Cl)C(F)(F)F | 2.45 ± 0.03 | -0.31 ± 0.03
CBC.O=C=Cc1ccc(F)cc1 | CBCC1C=C(F)CC=C1C=C=O | 2.68 ± 0.04 | 0.43 ± 0.04
CN(C)/C=C\C#N.[SiH4] | CN(C)C([SiH3])C=C=N | 2.76 ± 0.02 | 0.41 ± 0.02
CN(C)/C=C\F.CP(C)C | C[NH+](C)[CH-]C(F)CP(C)C | 2.89 ± 0.03 | 1.08 ± 0.03